[1,2] hydrogen shift, calculated (gas phase, electronic energies; closed-shell steps only)

(reaction energy, barrier; kJ/mol)
C/C(C=S)=N/S | C/C(C=S)=[NH+]/[S-] | 1 ± 2 | 195 ± 2
CC1COC2=C1BNN2 | C[C@@H]1CO[C@H]2N=[NH+][BH-]=C12 | 168 ± 3 | 213 ± 3
CC1=C(C)C(=O)C(=C=S)P1 | CC1=C([O-])C(C#[S+])=PC1C | 155 ± 9 | 169 ± 9
CN1NC=C1Cl | C[N+]1=NC[C-]1Cl | 54 ± 2 | 180 ± 2
CCC#CN=O | C/C=C\C#[N+][O-] | -136 ± 2 | 161 ± 2
C=CC(C)=C=CN=C | C=C/C(C)=C\[C]N=C | 49 ± 2 | 252 ± 2
C[C@@H](F)[C@@](C)(O)CNO | C[C@@H](F)[C@@](C)(O)C[NH2+][O-] | 52 ± 3 | 208 ± 3
CS/C(F)=C/O | CSC(F)[C]O | 184 ± 2 | 291 ± 2
C=C[C@@H]1OC(F)=N[C@@H]1C | C=CC1OC(F)=[NH+][C-]1C | 219 ± 3 | 364 ± 3
CCC1(P)CN1 | CCC1(P)[CH-][NH2+]1 | 208 ± 2 | 288 ± 2